Calculated reactions (gas phase, no zero-point energy; closed-shell steps only)

# CC1(C)CCP1C(=O)F
→ CC1(C)CCC(=O)P1F: barrier 136 ± 3 kJ/mol
→ C=C(C)CC/P=C(\O)F: barrier 210 ± 3 kJ/mol
→ C=C(C)CCPC(=O)F: barrier 228 ± 9 kJ/mol
→ CC1(C)CCC2(F)OP12: barrier 272 ± 9 kJ/mol

# CCC1=NCCN(O)C1=O
→ CCC1=C([O-])[NH+](O)CC=N1: barrier 251 ± 3 kJ/mol
→ CCC1=C([O-])[N+](=O)CCN1: barrier 279 ± 3 kJ/mol
→ CCC1=C([O-])[N+](O)=CCN1: barrier 284 ± 3 kJ/mol
→ CCC1=NCC=NC1=O.O: barrier 303 ± 3 kJ/mol
→ CCC1=NCCN1C(=O)O: barrier 319 ± 9 kJ/mol
→ CC/C(C=O)=N/C/C=N/O: barrier 332 ± 3 kJ/mol
→ C=C/N=C(/CC)C(=O)NO: barrier 334 ± 3 kJ/mol
→ C=C/N=C(CC)\C(O)=N\O: barrier 340 ± 3 kJ/mol

# C=CC#CCOC
→ CC=C=C=COC: barrier 286 ± 2 kJ/mol
→ C=C=C=CCOC: barrier 346 ± 1 kJ/mol

# CC(=C=S)C(N)CCN
→ CC#CS.N/C=C\CN: barrier 186 ± 3 kJ/mol
→ CC(=C=S)C=N.CCN: barrier 427 ± 3 kJ/mol

# CC(=O)N(C)OCN(C)N
→ C/N=C(/C)O.CN(N)C=O: barrier 224 ± 3 kJ/mol
→ C=C(O)N(C)OCN(C)N: barrier 302 ± 3 kJ/mol
→ CC(=O)N(C)O[CH-]N(C)[NH3+]: barrier 317 ± 3 kJ/mol

# C[C@]1(O)O[C@H](N=O)O1
→ CC(=O)O.O=CN=O: barrier 114 ± 2 kJ/mol

# C=C=C1OCCC1C
→ C=C[C@@]12C[C@@H]1CCO2: barrier 244 ± 1 kJ/mol
→ C=CCCOC#CC: barrier 247 ± 2 kJ/mol
→ C=C[C-]1[O+]=CCC1C: barrier 320 ± 1 kJ/mol
→ C1=C2OCCC2CC1: barrier 437 ± 1 kJ/mol

# COC(C)(F)c1co[nH]c1=S
→ COC(C)(F)/C(C=O)=C1/NS1: barrier 108 ± 3 kJ/mol
→ COC(C)(F)c1conc1S: barrier 146 ± 3 kJ/mol
→ C=C(OC)c1co[nH]c1=S.F: barrier 252 ± 3 kJ/mol